Calculated reactions (electronic energies, gas phase; products apart; machine-learned potential, ±3 kJ/mol)

F/[C:2](Cl)=N/C=[CH2:1]>>F[C:2]1(Cl)N=C[CH2:1]1
formed C1–C2
barrier 196 kJ/mol, energy change 36 kJ/mol

F/[C:2](=N/C=[CH2:1])[Cl:3]>>F[C:2]/N=C\[CH2:1][Cl:3]
broken C2–Cl3; formed C1–Cl3
barrier 276 kJ/mol, energy change 163 kJ/mol

C=[CH:1]/N=[C:2](/F)[Cl:3]>>C=[C:1]=N[C:2]F.[ClH:3]
broken C1–H4, C2–Cl3; formed Cl3–H4
barrier 342 kJ/mol, energy change 271 kJ/mol

C[C:1](C#[N:2])(CC=N)[C:3](=S)[OH:4]>>C[C:1](=C=[NH:2])CC=N.S=[C:3]=[O:4]
broken C1–C3, O4–H5; formed N2–H5
barrier 180 kJ/mol, energy change 56 kJ/mol

C[C:1](C#N)(CC=N)[C:2](=S)[OH:3]>>C[CH:1](C#N)CC=N.S=[C:2]=[O:3]
broken C1–C2, O3–H4; formed C1–H4
barrier 327 kJ/mol, energy change -57 kJ/mol

CC(C(O)=S)([C:1]#[N:2])[CH2:3]C=[NH:4]>>CC1(C(O)=S)[C:1](=[NH:2])[NH:4]C=[CH:3]1
broken C3–H5; formed C1–N4, N2–H5
barrier 439 kJ/mol, energy change -40 kJ/mol

CC(C#N)(C(O)=S)[CH2:1][CH:2]=[NH:3]>>CC(C#N)(C(O)=S)[CH3:1].[CH:2]#[N:3]
broken C1–C2, N3–H4; formed C1–H4
barrier 452 kJ/mol, energy change 32 kJ/mol

CN1C=C(N)[C:1]([OH:2])([OH:3])C1=S>>CN1C=C(N)[C:1](=[O:2])C1=S.[OH2:3]
broken C1–O3, O2–H4; formed O3–H4
barrier 195 kJ/mol, energy change 46 kJ/mol

C[N:1]1C=C(N)C(O)([OH:2])C1=S>>C[NH+:1]1C=C(N)C(O)([O-:2])C1=S
broken O2–H3; formed N1–H3
barrier 234 kJ/mol, energy change 214 kJ/mol

CN1C(=S)C(O)([OH:3])[C:2](N)=[CH:1]1>>CN1C(=S)[C@]2(O)[C@:2](N)([CH2:1]1)[O:3]2
broken O3–H4; formed C1–H4, C2–O3
barrier 251 kJ/mol, energy change 41 kJ/mol

CN1C=[C:1](N)[C:2](O)([OH:3])C1=S>>CN(/C=[CH:1]/N)C(=S)[C:2](O)=[O:3]
broken C1–C2, O3–H4; formed C1–H4
barrier 281 kJ/mol, energy change 10 kJ/mol

CN1C=C(N)[C:1](O)([OH:2])[C:3]1=S>>CN(/C=C(/N)[C:1](O)=[O:2])[CH:3]=S
broken C1–C3, O2–H4; formed C3–H4
barrier 322 kJ/mol, energy change 0 kJ/mol